Isomers, calculated energies in kcal/mol (gas phase, electronic energies; best shapes found; ±0.6 kcal/mol)

| isomer | energy |
|---|---|
| N=C1OC[C@@](O)(Cl)[C@@H]1N | 0.0 |
| NC1=C(N)C(O)(Cl)CO1 | 11.6 |
| N=CC(=N)C(O)(Cl)CO | 18.5 |
| N=C=C(N)C(O)(Cl)CO | 32.9 |

---

| isomer | energy |
|---|---|
| C#C[C@@](C=O)([C@H](C)Cl)[C@@H](C)O | 0.0 |
| C#C[C@@]1([C@H](C)Cl)[C@@H](C)O[C@@H]1O | 6.5 |
| C[C@H](Cl)[C@@H]1OC=C=C1[C@@H](C)O | 29.9 |

---

| isomer | energy |
|---|---|
| CC1=C(S)CN(C)C1Cl | 0.0 |
| CN1C[C@@](C)(Cl)[C@H]2S[C@H]21 | 0.7 |
| CN1CC(=S)C(C)(Cl)C1 | 6.6 |
| C=NCC(C)(Cl)C(=C)S | 17.5 |
| CC(Cl)CN1C[C]SC1 | 48.6 |

---

| isomer | energy |
|---|---|
| C=C1CCSC1=C=O | 0.0 |
| O=C1CC2=C1SCC2 | 4.5 |
| CC(=C=C=O)CC=S | 26.2 |
| C#CCCSC#CO | 61.2 |

---

| isomer | energy |
|---|---|
| O=C/C=C(/Br)OC(=O)SN=O | 0.0 |
| O=N[C@@H]1O[C@@H]2SC(=O)O[C@]12Br | 0.9 |
| O=CC1=COC(Br)(SN=O)O1 | 13.0 |
| O=NSC(=O)OC1=COC1Br | 26.0 |
| O=NSC(=O)O[C@@]1(Br)[C@@H]2O[C@@H]21 | 56.2 |
| O=NSC(=O)O[C@@H]1[C@H]2O[C@@]12Br | 58.0 |

---

| isomer | energy |
|---|---|
| C=C(S)C(C)CC(=O)F | 0.0 |
| C[C@@H]1C[C@@H](F)OCC1=S | 7.8 |
| C[C@@H]1C[C@@H](F)OC=C1S | 8.7 |
| CC(/C=C\F)C(=S)CO | 26.7 |
| CC(/C=C/F)C(=S)CO | 28.9 |
| C/C=C/C(F)OCC=S | 33.8 |